Lowest calculated barriers found (electronic energies, gas phase; products apart; closed-shell steps only; ±3 kJ/mol)

CB[C@@](C)([SiH3])[C@H](C)CN
  C=C(C)C(C)([SiH3])BC.N   ΔE = 48 kJ/mol, Ea = 313 kJ/mol  (loss of ammonia)
  C=N.CBC(C)([SiH3])CC   ΔE = 88 kJ/mol, Ea = 436 kJ/mol